Calculated reactions, lowest barriers found (gas phase, no zero-point energy; reactants and products apart; closed-shell steps only; from a machine-learned potential)

**N=CC1(O)N=N1.O=CN1CCC1**
1. N=CC1(OC(O)N2CCC2)N=N1; barrier 95 ± 4 kJ/mol; ΔE = 13 ± 4 kJ/mol  (addition)
2. N=CC(=O)/N=N/C(O)N1CCC1; barrier 158 ± 4 kJ/mol; ΔE = -32 ± 4 kJ/mol

* * *

**CC1NC2=CCC=C1O2**
1. C[C@H]1N[C][C@H]2C[C@H]2C1=O; barrier 106 ± 3 kJ/mol; ΔE = -137 ± 3 kJ/mol  ([2,3] sigmatropic shift)
2. C[C@H]1N[C][C@@H]2C[C@@H]2C1=O; barrier 109 ± 3 kJ/mol; ΔE = -143 ± 3 kJ/mol  ([2,3] sigmatropic shift)
3. C[C@H]1N[C@@]23CC=C[C@@]12O3; barrier 196 ± 3 kJ/mol; ΔE = -69 ± 3 kJ/mol
4. CC1N=C2CCC=C1O2; barrier 266 ± 3 kJ/mol; ΔE = -65 ± 3 kJ/mol  ([1,3] hydrogen shift)

* * *

**CN(O)/C(O)=C(\Br)C#CN**
1. CN(O)/C([O-])=C(\Br)C=C=[NH2+]; barrier 102 ± 3 kJ/mol; ΔE = -27 ± 3 kJ/mol  ([1,4] hydrogen shift)
2. CN(O)C(O)(Br)C#CC=N; barrier 304 ± 3 kJ/mol; ΔE = -4 ± 3 kJ/mol
3. NC=C=C(Br)C1(O)CN1O; barrier 311 ± 3 kJ/mol; ΔE = 34 ± 3 kJ/mol

* * *

**CCSC(C)NC**
1. C=CNC.CCS; barrier 209 ± 2 kJ/mol; ΔE = 81 ± 2 kJ/mol
2. CC[NH+](C)C(C)[S-]; barrier 285 ± 2 kJ/mol; ΔE = 82 ± 2 kJ/mol  ([1,3] shift of a group)
3. C=C.CNC(C)S; barrier 326 ± 2 kJ/mol; ΔE = 105 ± 2 kJ/mol  (loss of ethylene)
4. C.CCS/C=N/C; barrier 433 ± 2 kJ/mol; ΔE = 50 ± 2 kJ/mol  (loss of methane)

* * *

**CO/C(C)=C(/F)Br**
1. CC(=O)C(C)(F)Br; barrier 291 ± 2 kJ/mol; ΔE = -137 ± 2 kJ/mol  ([1,3] shift of a group)
2. C=C=C(F)Br.CO; barrier 338 ± 2 kJ/mol; ΔE = 143 ± 2 kJ/mol  (loss of methanol)

* * *

**CC(C)C(/C=C1/OC1=O)CO**
1. C=C(/C=C1/OC1=O)C(C)C.O; barrier 284 ± 2 kJ/mol; ΔE = 26 ± 2 kJ/mol  (loss of water)
2. C=O.CC(C)C/C=C1/OC1=O; barrier 383 ± 2 kJ/mol; ΔE = 75 ± 2 kJ/mol  (loss of formaldehyde)

* * *

**CC#CPO.CC(S)SCCl**
1. C/C=C(\PO)SC(C)SCCl; barrier 207 ± 3 kJ/mol; ΔE = -137 ± 3 kJ/mol  (addition)
2. C/C(=C\SC(C)SCCl)PO; barrier 228 ± 9 kJ/mol; ΔE = -140 ± 3 kJ/mol

* * *

**C#COC(C)(C)/C(C)=C/O**
1. CC(C)=C(C)C(O)C=C=O; barrier 62 ± 2 kJ/mol; ΔE = -140 ± 2 kJ/mol  ([3,3] sigmatropic shift)